Isomers, calculated energies in eV (gas phase, electronic energies; best shapes found; from a machine-learned potential, ±0.02 eV)

BOC1CCC(=C)S1  0.00
BOC(=S)CCC=C  0.59
BO/C=C/CC(C)=S  0.72
BO/C=C/CC(=C)S  0.93
BOC(S)CC=C=C  1.47
BO[C-]1CCC(C)=[S+]1  1.91
C=CO[BH2-][S+]=C1CC1  2.35